Calculated reaction energies (gas phase, no zero-point energy; reactants and products apart; ±0.8 kcal/mol)

product, reaction energy (kcal/mol)

Reactions of O=[N+]([O-])c1ccccn1.P
c1ccc(N2O[PH3]O2)nc1	-3.8  ([3+1] cycloaddition)
ON(OP)c1ccccn1	-14.9  (addition)
O=Nc1ccccn1.O=[PH3]	-20.4  (substitution at oxygen)
O=[N+]([O-])C1(P)C=CCC=N1	8.1  (addition)
Reactions of CBC.O=C(O)c1ccccn1
CB(C)OC(O)c1ccccn1	-36.5  (addition)
CB(C)[C@@H]1C=C[C@@H](C(=O)O)N=C1	5.2  (addition)
CB(C)C1C=CCC(C(=O)O)=N1	1.9  (addition)
CB(C)C1C=CNC(C(=O)O)=C1	-3.1  (addition)
CBCC1C=CCC(C(=O)O)=N1	14.2  (addition)
C[BH-]1CC2C=CCN=C2C(=[OH+])O1	1.9
CBC[C@@H]1C=C[C@@H](C(=O)O)N=C1	17.6  (addition)